Calculated relative energies of isomers, kcal/mol (electronic energies, gas phase; best shapes found; from a machine-learned potential, ±0.6 kcal/mol)

OC/N=C(\Cl)N1COC(=S)C1 < CO/N=C(\Cl)N(C=O)CC=S < CO/N=C(\Cl)N1COC(=S)C1 < CO/N=C(\Cl)N(C=C=S)CO < CO/N=C(\Cl)N(C=O)C[C]S
0.0, 36.2, 37.1, 61.5, 80.6

CC(C)/C(N)=C\C=N < CN=C=C(N)C(C)C < CC(C)/C(N)=C1/CN1 < CC(C)[C@]1(N)[C@H]2CN21
0.0, 21.9, 31.8, 36.2

CC(C=O)(CN)C(=O)CS < C[C@]1(C(=O)CS)C[C@H]1ON < C[C@]1([C@]2(O)CS2)C[C@H]1ON
0.0, 51.7, 58.9

CC1(C)CC=CSS1 < CC(C)=C/C=C\SS < C=C(C)C/C=C\SS < C=C(C)C/C=C\[SH]=S
0.0, 15.7, 20.9, 44.8

O=C=NCC(O)C=S < N=C1OCC(C=S)O1 < N#COC/C(O)=C\S ≈ N#COCC(O)C=S
0.0, 10.2, 27.2, 27.2

O/N=C/C(F)F < [O-]/[NH+]=C/C(F)F < O=NCC(F)F < ON1[C@H](F)[C@H]1F
0.0, 12.9, 15.1, 32.6

FC1=CC2CN2C1 < C=C(F)C=C=NC < CN1[C]C=C(F)C1 < CN1C=C=C(F)C1
0.0, 2.0, 15.7, 30.6

C[C@@H]1C(=O)CO[C@]1(C)OP < C[C@]12OC[C@@H](O)[C@@]1(C)PO2 < C=C1[C@H](O)CO[C@]1(C)OP < C/C(OP)=C(/C)C(O)C=O < C=C(O)C(=C)C(C)(O)OP < C=C(C=O)C(C)(OC)OP < C=C(OP)C(=C)C(O)CO
0.0, 3.4, 17.8, 22.1, 22.2, 27.8, 31.6

C[C@]12C[SiH2]N(C[C@@H]1C(N)=O)C2 < C=C1CN([SiH2]C)CC1C(N)=O < C[C@]12C[SiH2]N(C[C@@H]1C(=N)O)C2 < C[C@@]1(C[SiH3])CN=C[C@@H]1C(N)=O < CC12C[SiH2][NH+](C/C1=C(\N)[O-])C2
0.0, 5.2, 12.3, 20.9, 42.4

O=C1C=C(S)C(=O)O1 < O=C1CC(=S)C(=O)O1 < O=C=CC(=S)C(=O)O < O=C1OC(O)=C=C1S
0.0, 8.3, 14.7, 62.5